Calculated reactions, lowest barriers found (electronic energies, gas phase; products apart; closed-shell steps only)

reaction, reaction energy, barrier (kcal/mol)
CCSC(C)(F)C#N >> C=C(C#N)SCC.F  10 ± 1  57 ± 1
CCSC(C)(F)C#N >> CC(F)=C=N.CC=S  52 ± 1  59 ± 1
CCSC(C)(F)C#N >> C=C.CC(F)(S)C#N  29 ± 1  71 ± 1
CCSC(C)(F)C#N >> C[C@@H]1N[C][C@@](C)(F)S1  29 ± 1  78 ± 1
CCSC(C)(F)C#N >> CC(=S)C#N.CCF  20 ± 1  79 ± 1
CCSC(C)(F)C#N >> CC1(F)SCCC1=N  -7 ± 1  92 ± 1
C=C([SiH2]C)/C(C)=C\Cl >> C[SiH2]C1=C(C)C(Cl)C1  2 ± 1  49 ± 1
C=C([SiH2]C)/C(C)=C\Cl >> C=C=C(C)CCl.C=[SiH2]  64 ± 1  70 ± 1
C=C([SiH2]C)/C(C)=C\Cl >> C/C(=C/Cl)C1(C)C[SiH2]1  19 ± 1  76 ± 2
CC/N=C(\C)OCCl >> CCN(CCl)C(C)=O  -20 ± 1  57 ± 1
CC/N=C(\C)OCCl >> CCN[C@@]1(C)O[C@H]1Cl  12 ± 1  61 ± 1
CC/N=C(\C)OCCl >> C.C=NC(=C)OCCl  31 ± 1  83 ± 1